Loss of acetic acid, calculated (gas phase, no zero-point energy; products apart; closed-shell steps only; machine-learned potential)

(barrier, reaction energy; kcal/mol)
C=C(C)OC(C)(O)O → CC(=O)O.CC(C)=O: 26.4 ± 0.3, -15.7 ± 0.3
CC(=O)OCPC(F)Br → C=PC(F)Br.CC(=O)O: 40.1 ± 0.6, 12.9 ± 0.6
CC(=O)CSO → C=S.CC(=O)O: 54.6 ± 0.4, -1.1 ± 0.4
CCC(C)(NC)C(C)(O)O → CC(=O)O.CCC(C)NC: 78.9 ± 0.7, 0.2 ± 0.7
C=C(/N=C\Br)C(C)(O)O → C=C/N=C\Br.CC(=O)O: 71.3 ± 0.6, -2.3 ± 0.6
C=C(C)OC(C)(O)O → C=C(C)O.CC(=O)O: 37.1 ± 0.3, -4.7 ± 0.3